Isomers, calculated energies in kcal/mol (electronic energies, gas phase; best shapes found; ±0.6 kcal/mol)

C=C1NN=C1C(=O)OCC  0
C#C/C(=N\N)C(=O)OCC  0
C=C=C(N=N)C(=O)OCC  10

---

CC(C)=C(O)C(C)N  0
CC(C)=CC(C)(N)O  1
C=C(O)C(N)C(C)C  2
CC1(C)[C@H](N)[C@]1(C)O  12